Computed reactions and their energies (electronic energies, gas phase; reactants and products apart; closed-shell steps only; ±0.6 kcal/mol)

C=C=C(NN)C(C)=O
→ C=C/C(=N/N)C(C)=O: energy change -21.2 kcal/mol  ([1,3] hydrogen shift)
→ C#CC(=N)C(C)=O.N: energy change -4.2 kcal/mol  (loss of ammonia)

OO/C(CCF)=[O+]/[Al-]([Cl])([Cl])[Cl]
→ C=C/C(OO)=[O+]\[Al-]([Cl])([Cl])[Cl].F: energy change 12.5 kcal/mol  (loss of hydrogen fluoride)

CC(=O)OCCl.Cl
→ CC(O)(Cl)OCCl: energy change 5.8 kcal/mol  (addition)
→ CC(=O)Cl.OCCl: energy change 8.9 kcal/mol
→ CC(=O)O.ClCCl: energy change -0.7 kcal/mol

C/C=C/C(=C=S)CCOC
→ COCCC1=CC(C)C1=S: energy change -1.5 kcal/mol  (ring closure (ring of 4))
→ C=CC1C(S)=C1CCOC: energy change 28.4 kcal/mol